Calculated reaction energies (electronic energies, gas phase; products apart; closed-shell steps only; ±0.02 eV)

C[C@@H](CC=O)[C@H](C)N

| product | reaction energy (eV) | kind |
|---|---|---|
| C[C@H]1C[C@H](O)N[C@H]1C | -0.27 |  |
| C[C@@H](/C=C\O)[C@H](C)N | 0.37 | [1,3] hydrogen shift |
| CC(C)C(C)NC=O | -0.66 |  |
| C.CC(C=N)CC=O | 0.72 | loss of methane |
| CC=N.CCCC=O | 0.81 |  |

CN[C@H](C)[C@H](F)OC

| product | reaction energy (eV) | kind |
|---|---|---|
| CC(C=O)N(C)C.F | 0.34 | loss of hydrogen fluoride |
| C[NH2+]C(C)[C-](F)OC | 2.82 | [1,3] hydrogen shift |
| C=CC(F)OC.CN | 1.01 | loss of methylamine |
| C.C/N=C(\C)C=O.F | 0.50 |  |
| CF.CNC(C)C=O | 0.67 | loss of fluoromethane |
| C.C=N[C@H](C)[C@@H](O)F | 0.16 | loss of methane |
| C.CNC(C)C(=O)F | -0.44 | loss of methane |
| CNCCC(F)OC | 0.10 |  |

C=C=C=NC(ON=C)OOC

| product | reaction energy (eV) | kind |
|---|---|---|
| C=C=C(CN=O)/N=C/OOC | -0.20 | [3,3] sigmatropic shift |
| C=NC(=C)C#N.COOC=O | -3.01 |  |
| C#N.C=C=C=NC(O)OOC | -1.18 | loss of hydrogen cyanide |
| C=C=C=NC(OCO)ON=C | -2.70 |  |

C/C=N\C(C)/C(O)=C(\O)Br

| product | reaction energy (eV) | kind |
|---|---|---|
| C/C=N\[C@H](C)[C@H](O)C(=O)Br | -0.68 |  |
| Br.C/C=N\C(C)C(O)=C=O | 1.07 | loss of hydrogen bromide |
| C=CN1[C@H](C)[C@@]1(O)[C@H](O)Br | 0.48 |  |
| CCNC(C)C(=O)C(=O)Br | -0.56 |  |
| C.C=C/N=C/C(O)=C(\O)Br | 0.70 | loss of methane |
| C.C/C=N\C=C(\O)C(=O)Br | 0.20 | loss of methane |

CCC12O[S+]1[C-]2C

| product | reaction energy (eV) | kind |
|---|---|---|
| CCC(=O)C(C)=S | -1.22 |  |
| C=C=C(CC)OS | 0.96 |  |

C/C(CF)=[NH+]/[B-](F)(F)F

| product | reaction energy (eV) | kind |
|---|---|---|
| C/C(CF)=N/B(F)F.F | 1.68 | loss of hydrogen fluoride |
| C/C(=C\F)NB(F)F.F | 1.54 | loss of hydrogen fluoride |
| C=C(C)[NH+](F)[B-](F)(F)F | 2.45 | [1,3] shift of a group |
| C=C=[NH+][B-](F)(F)F.CF | 1.98 | loss of fluoromethane |

C[C@H](N)/C=C/[C@@H](N)O

| product | reaction energy (eV) | kind |
|---|---|---|
| CC(N)/C=C/C=O.N | 0.25 | loss of ammonia |
| CC(N)/C=C/C=N.O | 0.40 | loss of water |

C=NC#CSCC

| product | reaction energy (eV) | kind |
|---|---|---|
| C=C.C=NC=C=S | 0.64 | loss of ethylene |
| CCS[C]C1=NC1 | 1.53 | ring closure (ring of 3) |
| C=NC(=C=S)CC | -0.59 | [1,3] shift of a group |